Lowest calculated barriers found (electronic energies, gas phase; reactants and products apart; closed-shell steps only)

CCC(=C=O)N1CC1N
* CC/C(C=O)=N/CC=N, Ea = 31 ± 1 kcal/mol   energy change -18 ± 1 kcal/mol
* C=C(N)/N=C(\C=O)CC, Ea = 33 ± 2 kcal/mol   energy change -28 ± 1 kcal/mol
* CCC1=C(O)NC2CN12, Ea = 38 ± 1 kcal/mol   energy change -11 ± 1 kcal/mol
CNC1=CC(C)OCC1
* C=C(/C=C/C)NC.C=O, Ea = 46 ± 1 kcal/mol   energy change +31 ± 1 kcal/mol  (retro-[4+2] cycloaddition)
* C/N=C1\CCOC(C)C1, Ea = 64 ± 1 kcal/mol   energy change -2 ± 1 kcal/mol  ([1,3] hydrogen shift)
* C=C/C(=C\C(C)O)NC, Ea = 76 ± 1 kcal/mol   energy change +12 ± 1 kcal/mol
* C.CNC1=CCOC=C1, Ea = 81 ± 1 kcal/mol   energy change +18 ± 1 kcal/mol  (loss of methane)
CC(N)NCP.S=C(Cl)ON1OS1
* CC(N)[NH2+]CPS[C-](Cl)ON1OS1, Ea = 38 ± 1 kcal/mol   energy change +22 ± 1 kcal/mol  (addition)
C=CNCON.O=Cc1nnc(O)o1
* NOC/N=C/CC(O)c1nnc(O)o1, Ea = 10 ± 1 kcal/mol   energy change -19 ± 1 kcal/mol  (addition)
CC(C=O)OS(C)(=O)=O
* C=CC=O.CS(=O)(=O)O, Ea = 44 ± 1 kcal/mol   energy change +15 ± 1 kcal/mol
* C=S1(=O)OC(C)C(O)O1, Ea = 50 ± 1 kcal/mol   energy change +41 ± 1 kcal/mol
* C/C(=C/O)OS(C)(=O)=O, Ea = 54 ± 1 kcal/mol   energy change +5 ± 1 kcal/mol
* C=S(=O)(O)OC(C)C=O, Ea = 70 ± 1 kcal/mol   energy change +49 ± 1 kcal/mol  ([1,3] hydrogen shift)
* C[C@@H]1OS(=O)(=O)C[C@H]1O, Ea = 83 ± 1 kcal/mol   energy change -9 ± 1 kcal/mol
CCC1(C)C(=C=O)CN1P
* CC/C(C)=[N+](\P)CC#C[O-], Ea = 47 ± 1 kcal/mol   energy change +31 ± 1 kcal/mol  (ring opening)
* CC/C(C)=C1/CN(P)C1=O, Ea = 48 ± 2 kcal/mol   energy change -29 ± 1 kcal/mol  ([1,3] shift of a group)
* C=NP.CCC(C)=C=C=O, Ea = 50 ± 1 kcal/mol   energy change +27 ± 1 kcal/mol  (retro-[2+2] cycloaddition)
C/C=C(/C(C)=O)C(C)(S)N=O
* C=C/C(C(C)=O)=C(/C)N=O.S, Ea = 55 ± 1 kcal/mol   energy change +15 ± 1 kcal/mol  (loss of hydrogen sulfide)
* C=C/C(C(C)=O)=C(\C)N=O.S, Ea = 56 ± 2 kcal/mol   energy change +14 ± 1 kcal/mol  (loss of hydrogen sulfide)
* C=C([O-])[C@@H]1[C@@H](C)[N+](=O)[C@@]1(C)S, Ea = 83 ± 1 kcal/mol   energy change +34 ± 2 kcal/mol
CCCO[SiH](N)/C=C(/P)S
* CCCO[SiH](N)CC(=P)S, Ea = 57 ± 1 kcal/mol   energy change -2 ± 1 kcal/mol  ([1,3] hydrogen shift)
* CCCO[SiH](N)C=C=P.S, Ea = 70 ± 1 kcal/mol   energy change +26 ± 1 kcal/mol  (loss of hydrogen sulfide)
* C=CC.N[SiH](O)/C=C(/P)S, Ea = 70 ± 1 kcal/mol   energy change +14 ± 1 kcal/mol  (loss of propene)
O=C1OCC2N=C2S1
* C=CN=C=S.O=C=O, Ea = 18 ± 1 kcal/mol   energy change -54 ± 1 kcal/mol  (loss of carbon dioxide)
* [C-]#[N+]C1COC(=O)S1, Ea = 32 ± 1 kcal/mol   energy change -29 ± 1 kcal/mol
* O=C1OCC2C(=S)N12, Ea = 40 ± 1 kcal/mol   energy change -14 ± 1 kcal/mol  ([1,3] shift of a group)
* O=C1OCC1N=C=S, Ea = 43 ± 1 kcal/mol   energy change -33 ± 1 kcal/mol
* N#CC1COC(=S)O1, Ea = 51 ± 1 kcal/mol   energy change -30 ± 1 kcal/mol
* N=C=C1COC(=O)S1, Ea = 55 ± 1 kcal/mol   energy change -26 ± 1 kcal/mol
[BH3-][O+]=S(C)(=O)/C=N\C
* BOS(C)(=O)=CNC, Ea = 27 ± 1 kcal/mol   energy change -6 ± 1 kcal/mol  ([1,5] hydrogen shift)
* BO[SH](C)(=O)/C=N\C, Ea = 49 ± 1 kcal/mol   energy change +18 ± 1 kcal/mol  ([1,3] hydrogen shift)
CN1C/C1=C1\C[BH2-][O+]2CC=C12
* C=CC1=C(C2=[N+](C)C2)C[BH2-]O1, Ea = 18 ± 1 kcal/mol   energy change -38 ± 1 kcal/mol  (ring opening)
COC(C)OS(C)(=O)=O.[N-]=[N+]=N
* COC(C)OS1(C)(=O)NO1.N#N, Ea = 44 ± 2 kcal/mol   energy change +28 ± 1 kcal/mol